Substituent effects on [R]C(CC=C)=NO ([1,3] hydrogen shift), calculated (gas phase, electronic energies; closed-shell steps only; lowest routes found; ±0.6 kcal/mol)

R = dimethylphosphino: C=CC/C(=N\O)P(C)C → C=CCC(N=O)P(C)C

barrier, reaction energy (kcal/mol)
R = 4-pyridyl, 81.8, 19.4
R = cyclobutyl, 83.8, 19.0
R = 2-hydroxyethyl, 84.2, 18.8
R = cyanomethyl, 86.0, 17.7
R = dimethylphosphino, 86.8, 16.5